Calculated reactions, lowest barriers found (gas phase, no zero-point energy; relative to separate molecules; closed-shell steps only; machine-learned potential, ±0.8 kcal/mol)

Reactions of CNN/C=N/O.NC(=S)CCl

| product | barrier (kcal/mol) | reaction energy (kcal/mol) |
|---|---|---|
| CNN[C@H](N=O)S[C@H](N)CCl | 46.9 | +18.9 |

---

Reactions of COC(=O)OCP(C)C.[CH2-][S+](C)C

| product | barrier (kcal/mol) | reaction energy (kcal/mol) |
|---|---|---|
| COC([O-])(C[S+](C)C)OCP(C)C | 11.7 | -2.7 |